Loss of methanethiol, calculated (electronic energies, gas phase; products apart; closed-shell steps only; from a machine-learned potential)

(reaction energy, barrier; kcal/mol)
CC(C)[C@@H](Br)[C@@H](O)CS → CC(C)C(Br)C=O.CS: 17.1 ± 0.6, 90.5 ± 0.6
CC#CC(Cl)SC → C=C=C=CCl.CS: 32.7 ± 0.5, 69.9 ± 0.5
CSC1CCCC1(C)C → CC1(C)C=CCC1.CS: 21.7 ± 0.6, 72.8 ± 2.1
C=C(P)C(C)(O)SC → C=C(P)C(C)=O.CS: 10.0 ± 0.6, 44.5 ± 0.6
C=C(F)/C(O)=N/C(O)SC → C=C(F)/C(O)=N/C=O.CS: 4.5 ± 0.7, 38.8 ± 0.7
CSC(C)(O)PO → CC(=O)PO.CS: 10.7 ± 0.5, 45.1 ± 0.5